Easiest reactions found, calculated (gas phase, electronic energies; reactants and products apart; machine-learned potential, ±0.8 kcal/mol)

product, barrier, reaction energy (kcal/mol)

From N#CCC(=O)O.NC1CSN1
N#CCC(O)(O)NC1CSN1	35.4	-2.8
N=C(CC(=O)O)N1SCC1N	45.5	-16.5
N=C(CC(=O)O)NC1CSN1	52.2	-14.3
From C=CO[C@H]1[SiH2][C@@H](C)[C@H](C)S1
CC=O.C[C@@H]1[SiH]=CS[C@H]1C	51.6	+24.8
C[C@H]1[C@H](C)S[C@H]2OCC[Si@H]12	56.4	+1.9